Substitution at oxygen, calculated barrier and reaction energy (gas phase, no zero-point energy; relative to the pair in contact; products in contact; closed-shell steps only; ±3 kJ/mol)

(barrier, reaction energy; kJ/mol)
COC[N+](=O)[O-].[Br-]>>COCN=O.[O-]Br  295  264
COCC1CC1.O=[N+]=O>>CO[N+](=O)[O-].[CH2+]C1CC1  36  7
COCS(C)=O.[Cl-]>>COCSC.[O-]Cl  335  243
COC[N+](=O)[O-].O=[N+]=O>>COCN([O-])[O+]=O.N#[O+]  195  142
COCc1cccs1.O=[N+]=O>>C=C1C=CC=[S+]1.CO[N+](=O)[O-]  18  -39
C#CCOC.O=[N+]=O>>C#CC[O+](C)[O-].N#[O+]  140  115